Calculated reactions, lowest barriers found (gas phase, no zero-point energy; reactants and products apart; closed-shell steps only; machine-learned potential)

# CC(C#N)N=S
* C/C(C#N)=[NH+]/[S-], Ea = 45 ± 2 kcal/mol   ΔE = -13 ± 2 kcal/mol
* Cc1cnsn1, Ea = 49 ± 2 kcal/mol   ΔE = -45 ± 2 kcal/mol
* C/C(C#N)=N/S, Ea = 54 ± 2 kcal/mol   ΔE = -21 ± 2 kcal/mol
* C/C(C#N)=N\S, Ea = 54 ± 2 kcal/mol   ΔE = -20 ± 2 kcal/mol

* * *

# CN1[C@H](F)[C@H]1C#COC#N
* C=NC(F)C=C=COC#N, Ea = 28 ± 1 kcal/mol   ΔE = -31 ± 1 kcal/mol
* CN(C#N)C(F)C=C=C=O, Ea = 56 ± 1 kcal/mol   ΔE = -50 ± 1 kcal/mol
* C/N=C/C(F)C#COC#N, Ea = 59 ± 2 kcal/mol   ΔE = -12 ± 1 kcal/mol
* CN([C]F)C=C=COC#N, Ea = 65 ± 1 kcal/mol   ΔE = -4 ± 1 kcal/mol

* * *

# C=C1CC(N)(N)/C1=C(/C)SC
* C=C(SC)C1=C(C)CC1(N)N, Ea = 41 ± 1 kcal/mol   ΔE = -2 ± 1 kcal/mol
* CSC(C)=C=C(C)CC(=N)N, Ea = 57 ± 1 kcal/mol   ΔE = -8 ± 1 kcal/mol
* C=C(/C=C(\C)SC)CC(=N)N, Ea = 58 ± 1 kcal/mol   ΔE = -15 ± 1 kcal/mol
* C=C=C1C(=C)CC1(N)N.CS, Ea = 81 ± 1 kcal/mol   ΔE = +38 ± 1 kcal/mol

* * *

# C/C(O)=C(/C=O)OC(C)C=N
* CC(=O)/C(=C\O)OC(C)C=N, Ea = 6 ± 1 kcal/mol   ΔE = -1 ± 1 kcal/mol
* C=CC=N.CC(O)C(=O)C=O, Ea = 50 ± 1 kcal/mol   ΔE = +20 ± 1 kcal/mol
* C[C@H]1OC2=CO[C@H]1N[C@@]2(C)O, Ea = 52 ± 1 kcal/mol   ΔE = +48 ± 1 kcal/mol
* C.CC(C=N)OC(=C=O)C=O, Ea = 93 ± 1 kcal/mol   ΔE = +27 ± 1 kcal/mol

* * *

# CSC1=NC1C.NC(=O)N(Cl)Cl
* CC/N=C(\NC(=O)N(Cl)Cl)SC, Ea = 61 ± 1 kcal/mol   ΔE = -34 ± 1 kcal/mol
* CS[C@]1([C@](N)(O)N(Cl)Cl)N=C1C, Ea = 63 ± 1 kcal/mol   ΔE = +2 ± 1 kcal/mol

* * *

# CCC1=C[SiH2]1.FC1=C2CC12Br
* CC[C@]12[SiH2][C@H]1[C@@]21CC(Br)=C1F, Ea = 4 ± 1 kcal/mol   ΔE = -66 ± 1 kcal/mol
* CCC1=C[Si@H]1[C@H]1CC(Br)=C1F, Ea = 5 ± 1 kcal/mol   ΔE = -81 ± 1 kcal/mol
* CCC1=C(C2CC(Br)=C2F)[SiH2]1, Ea = 13 ± 1 kcal/mol   ΔE = -75 ± 1 kcal/mol
* CC[C@H]1[SiH2][C@@H]1[C@]1(F)C2=C[C@@]21Br, Ea = 19 ± 1 kcal/mol   ΔE = -32 ± 1 kcal/mol

* * *

# CNC1(N)C=CCCC1
* C=N.NC1=CCCCC1, Ea = 49 ± 1 kcal/mol   ΔE = +15 ± 1 kcal/mol
* CN.N=C1C=CCCC1, Ea = 54 ± 1 kcal/mol   ΔE = +11 ± 1 kcal/mol
* C/N=C1\C=CCCC1.N, Ea = 57 ± 1 kcal/mol   ΔE = +7 ± 1 kcal/mol
* C/N=C1/C=CCCC1.N, Ea = 61 ± 1 kcal/mol   ΔE = +7 ± 1 kcal/mol
* C=CCCCC(=N)NC, Ea = 79 ± 2 kcal/mol   ΔE = +5 ± 1 kcal/mol
* C=CCCC/C(N)=N\C, Ea = 91 ± 1 kcal/mol   ΔE = +8 ± 1 kcal/mol

* * *

# C=C1CON2C(=C)C12
* C=C1COCC2=NC12, Ea = 37 ± 2 kcal/mol   ΔE = -27 ± 1 kcal/mol
* C=C(C=O)C1N=C1C, Ea = 37 ± 1 kcal/mol   ΔE = -47 ± 1 kcal/mol
* C=C=CN=C=C.C=O, Ea = 46 ± 1 kcal/mol   ΔE = -4 ± 1 kcal/mol
* C=C1CO[C@]23CN2[C@H]13, Ea = 47 ± 2 kcal/mol   ΔE = -22 ± 1 kcal/mol
* C=C1CCC2=[N+]([O-])C12, Ea = 63 ± 1 kcal/mol   ΔE = +12 ± 1 kcal/mol
* C1C[C@]23[C@@H]4N2OC[C@@]143, Ea = 66 ± 2 kcal/mol   ΔE = +33 ± 1 kcal/mol